Calculated reactions, lowest barriers found (gas phase, electronic energies; products apart; machine-learned potential, ±2 kJ/mol)

{"reactant": "C=C(BCC)C(F)Cl", "reactions_kj_mol": [{"product": "C=C=CF.CCBCl", "reaction_energy": 71, "barrier": 123}, {"product": "CCB1C[C@H]1[C@H](F)Cl", "reaction_energy": 42, "barrier": 268}, {"product": "F[C@H](Cl)[C@H]1BCCC1", "reaction_energy": -59, "barrier": 326}]}